Computed reactant, transition state and product (electronic energies, gas phase; ±0.6 kcal/mol)

C/N=C/C(F)C(C)C → C/N=C/C=C(C)C.F (loss of hydrogen fluoride)

Start (Å)
C 0.902 2.559 1.930
N 0.869 1.169 1.517
C -0.235 0.720 1.091
C -0.366 -0.692 0.614
F -1.487 -1.230 1.253
C -0.562 -0.803 -0.889
C -0.841 -2.251 -1.278
C 0.662 -0.272 -1.626
H 1.623 3.091 1.312
H -0.072 3.054 1.856
H 1.256 2.611 2.958
H -1.146 1.328 1.038
H 0.504 -1.266 0.935
H -1.431 -0.193 -1.149
H -0.986 -2.331 -2.354
H 0.005 -2.884 -1.004
H -1.728 -2.632 -0.780
H 0.514 -0.358 -2.701
H 0.865 0.771 -1.390
H 1.548 -0.851 -1.360

Saddle point (Å), 62 kcal/mol above the start
C 1.265 2.017 2.481
N 0.843 0.721 1.989
C 0.049 0.714 1.000
C -0.323 -0.587 0.432
F -2.269 -0.278 0.633
C -0.445 -0.856 -0.945
C -0.350 -2.297 -1.394
C -0.028 0.178 -1.966
H 2.341 2.114 2.333
H 0.757 2.850 1.986
H 1.079 2.061 3.552
H -0.343 1.617 0.529
H -0.328 -1.405 1.137
H -1.621 -0.619 -0.528
H -0.934 -2.453 -2.300
H 0.684 -2.564 -1.617
H -0.724 -2.976 -0.629
H -0.538 -0.007 -2.911
H -0.267 1.193 -1.655
H 1.045 0.123 -2.154

Product (Å), 3 kcal/mol from the start
C 0.873 2.080 2.744
N 0.665 0.754 2.203
C 0.452 0.667 0.949
C 0.234 -0.639 0.338
F -2.863 -0.394 -0.114
C 0.027 -0.888 -0.970
C -0.165 -2.294 -1.451
C -0.039 0.157 -2.042
H 1.842 2.112 3.241
H 0.832 2.869 1.985
H 0.115 2.273 3.502
H 0.428 1.560 0.318
H 0.275 -1.468 1.035
H -1.954 -0.521 0.018
H -1.132 -2.397 -1.948
H 0.600 -2.549 -2.187
H -0.114 -3.011 -0.634
H -1.000 0.096 -2.555
H 0.086 1.169 -1.671
H 0.734 -0.033 -2.788

Changing bonds at start, saddle and product (Å; atoms numbered as listed): C4-F5 1.40, 1.98, 3.14; C6-H14 1.09, 1.27, 2.24; F5-H14 2.62, 1.37, 0.93